Computed reactions, easiest found (gas phase, no zero-point energy; reactants and products apart)

From C=C/C=C\C(F)OC=C
* C=CC(/C=C\F)CC=O, Ea = 160 ± 3 kJ/mol, reaction energy -25 ± 3 kJ/mol  ([3,3] sigmatropic shift)
* C=CC(/C=C/F)CC=O, Ea = 176 ± 3 kJ/mol, reaction energy -24 ± 3 kJ/mol  ([3,3] sigmatropic shift)
* C=C/C=C\[C-](F)/[O+]=C\C, Ea = 252 ± 3 kJ/mol, reaction energy 177 ± 9 kJ/mol  ([1,4] hydrogen shift)
From OCNCC1(Cl)CCN1
* Cl.OCNCC1=NCC1, Ea = 77 ± 3 kJ/mol, reaction energy 80 ± 3 kJ/mol  (loss of hydrogen chloride)
* Cl.OCNCC1=CCN1, Ea = 132 ± 3 kJ/mol, reaction energy 119 ± 3 kJ/mol  (loss of hydrogen chloride)
* C=O.NCC1(Cl)CCN1, Ea = 180 ± 3 kJ/mol, reaction energy 76 ± 3 kJ/mol  (loss of formaldehyde)
* N=C(CCCl)CNCO, Ea = 242 ± 3 kJ/mol, reaction energy -43 ± 3 kJ/mol
* C=NCC1(Cl)CCN1.O, Ea = 254 ± 3 kJ/mol, reaction energy 61 ± 3 kJ/mol  (loss of water)
* C=C.N=C(Cl)CNCO, Ea = 294 ± 9 kJ/mol, reaction energy 60 ± 3 kJ/mol  (retro-[2+2] cycloaddition)
From C=COC(C=C)C(=C)N
* C=C(N)/C=C/CCC=O, Ea = 131 ± 3 kJ/mol, reaction energy -85 ± 3 kJ/mol  ([3,3] sigmatropic shift)
* C=C/C=C(\N)CCC=O, Ea = 144 ± 3 kJ/mol, reaction energy -90 ± 3 kJ/mol  ([3,3] sigmatropic shift)
* C=C[C-](/[O+]=C\C)C(=C)N, Ea = 230 ± 3 kJ/mol, reaction energy 158 ± 9 kJ/mol  ([1,4] hydrogen shift)
* C=COC(C=C)C(C)=N, Ea = 277 ± 3 kJ/mol, reaction energy -11 ± 3 kJ/mol  ([1,3] hydrogen shift)
* C=COC1=CCCC1N, Ea = 312 ± 3 kJ/mol, reaction energy -57 ± 3 kJ/mol
* C=CO[C@@H]1[C@@H]2CC[C@]12N, Ea = 315 ± 9 kJ/mol, reaction energy 58 ± 3 kJ/mol
From C1=CONC1.CN1C(=N)C1=O
* CN1C(=N)C1(O)N1CC=CO1, Ea = 129 ± 4 kJ/mol, reaction energy -48 ± 3 kJ/mol  (addition)
From C=COC/C=C/C#CC
* C=CC(C#CC)CC=O, Ea = 149 ± 2 kJ/mol, reaction energy -54 ± 2 kJ/mol  ([3,3] sigmatropic shift)
* C=C=CC#CC.CC=O, Ea = 250 ± 2 kJ/mol, reaction energy 77 ± 2 kJ/mol  (loss of acetaldehyde)
* C=C=C=CCCOC=C, Ea = 320 ± 2 kJ/mol, reaction energy 50 ± 2 kJ/mol  ([1,5] hydrogen shift)
* C=CO/C=C\C=C=CC, Ea = 344 ± 2 kJ/mol, reaction energy -3 ± 2 kJ/mol  ([1,5] hydrogen shift)
From C=N[C@@](N)(F)[C@@H]1CO1
* C=NC(=N)C1CO1.F, Ea = 156 ± 2 kJ/mol, reaction energy 52 ± 2 kJ/mol  (loss of hydrogen fluoride)
* N/C(=N\CF)C1CO1, Ea = 170 ± 3 kJ/mol, reaction energy -36 ± 2 kJ/mol  ([1,3] shift of a group)
* C=N/C(N)=C1/CO1.F, Ea = 188 ± 2 kJ/mol, reaction energy 130 ± 2 kJ/mol  (loss of hydrogen fluoride)
* N[C@]1(F)[C@@H]2CN1CO2, Ea = 236 ± 3 kJ/mol, reaction energy 2 ± 2 kJ/mol
* C=NC(N)(F)C(C)=O, Ea = 253 ± 9 kJ/mol, reaction energy -111 ± 2 kJ/mol
* N/C(F)=N/CCC=O, Ea = 255 ± 2 kJ/mol, reaction energy -134 ± 2 kJ/mol
* C=NC(N)(F)CC=O, Ea = 264 ± 9 kJ/mol, reaction energy -90 ± 2 kJ/mol
From C=NC(=O)C(=C)C(=C)S
* C=C=C(S)CCN=C=O, Ea = 104 ± 3 kJ/mol, reaction energy -17 ± 3 kJ/mol  ([3,3] sigmatropic shift)
* C=C1C(=O)NCCC1=S, Ea = 124 ± 3 kJ/mol, reaction energy -140 ± 3 kJ/mol
* C=NC(=O)C(=C)C(C)=S, Ea = 223 ± 3 kJ/mol, reaction energy -15 ± 3 kJ/mol  ([1,3] hydrogen shift)
* C=NC(=O)C1(C)SC1=C, Ea = 234 ± 3 kJ/mol, reaction energy 12 ± 3 kJ/mol
From CC/C(O)=N\O.N/C=N/CCl
* CC/C(O)=N\OC(N)NCCl, Ea = 171 ± 3 kJ/mol, reaction energy -28 ± 3 kJ/mol  (addition)
* CC[C@@](O)(NO)[C@H](N)/N=C/Cl, Ea = 222 ± 3 kJ/mol, reaction energy 11 ± 3 kJ/mol  (addition)
* CCC(O)N(O)N(C=N)CCl, Ea = 277 ± 3 kJ/mol, reaction energy 75 ± 3 kJ/mol  (addition)
From O=C1OOC(F)C12CS2=O
* O=C=O.[O-]/C(F)=C1/C[S+]1O, Ea = 146 ± 3 kJ/mol, reaction energy -198 ± 3 kJ/mol  (loss of carbon dioxide)
* O=CC1(F)CS(=O)OC1=O, Ea = 222 ± 9 kJ/mol, reaction energy -251 ± 3 kJ/mol
* O=C1OOC(F)/C1=C/SO, Ea = 241 ± 3 kJ/mol, reaction energy -42 ± 3 kJ/mol
* O=C1OO[C@@H](F)[C@@]12CSO2, Ea = 271 ± 9 kJ/mol, reaction energy 37 ± 3 kJ/mol  ([1,2] shift of a group)
From C=C=C=C(O)CC(N)=O
* CC#CC(=O)CC(N)=O, Ea = 182 ± 3 kJ/mol, reaction energy -74 ± 3 kJ/mol  ([1,5] hydrogen shift)
* C=C=CC(=O)CC(N)=O, Ea = 191 ± 3 kJ/mol, reaction energy -82 ± 3 kJ/mol  ([1,3] hydrogen shift)
* C=C=C=C(O)CC(=N)O, Ea = 203 ± 3 kJ/mol, reaction energy 59 ± 3 kJ/mol  ([1,3] hydrogen shift)
* CC#C/C(O)=C/C(N)=O, Ea = 205 ± 3 kJ/mol, reaction energy -82 ± 3 kJ/mol  ([1,5] hydrogen shift)
* N[C@@]12C[C@]1(O)C#CCO2, Ea = 289 ± 3 kJ/mol, reaction energy 284 ± 3 kJ/mol
* O=C1CC(O)C#CCN1, Ea = 340 ± 3 kJ/mol, reaction energy 63 ± 3 kJ/mol
* C=C=C=C(C)O.N=C=O, Ea = 365 ± 3 kJ/mol, reaction energy 68 ± 3 kJ/mol  (loss of isocyanic acid)
From C=COC(/C=C/N)NC(C)=O
* CC(=O)N/C=C/C(N)CC=O, Ea = 112 ± 3 kJ/mol, reaction energy -53 ± 3 kJ/mol  ([3,3] sigmatropic shift)
* CC(=O)/N=C/C=C/N.CC=O, Ea = 144 ± 3 kJ/mol, reaction energy 28 ± 3 kJ/mol  (loss of acetaldehyde)
* C=CO.CC(=O)/N=C/C=C/N, Ea = 188 ± 3 kJ/mol, reaction energy 66 ± 3 kJ/mol
* CC(=O)NC=C=CN.CC=O, Ea = 220 ± 3 kJ/mol, reaction energy 92 ± 3 kJ/mol  (loss of acetaldehyde)
* C=CO[C@@H]1C[C@H](N)OC(C)=N1, Ea = 261 ± 3 kJ/mol, reaction energy -4 ± 3 kJ/mol
* C=COC(CC=N)NC(C)=O, Ea = 269 ± 3 kJ/mol, reaction energy -3 ± 3 kJ/mol  ([1,3] hydrogen shift)
* C.C=COC(/C=C/N)N=C=O, Ea = 368 ± 3 kJ/mol, reaction energy 75 ± 3 kJ/mol  (loss of methane)
From C=C1OC1C(C)=O
* CC(=O)C1CC1=O, Ea = 127 ± 8 kJ/mol, reaction energy -45 ± 1 kJ/mol  ([1,3] shift of a group)
* C=C(O)C1OC1=C, Ea = 294 ± 1 kJ/mol, reaction energy 42 ± 1 kJ/mol  ([1,3] hydrogen shift)
* C#CC(O)C(C)=O, Ea = 314 ± 1 kJ/mol, reaction energy -14 ± 1 kJ/mol
* C#CO/C=C(\C)O, Ea = 332 ± 1 kJ/mol, reaction energy 114 ± 1 kJ/mol
* CC(=O)[C@@]12C[C@H]1O2, Ea = 379 ± 1 kJ/mol, reaction energy 95 ± 1 kJ/mol